Lowest calculated barriers found (electronic energies, gas phase; products apart; closed-shell steps only; from a machine-learned potential)

# CN(O)[C@@](C)(O)[C@@](C)(N)[SiH3]

| product | barrier (kcal/mol) | reaction energy (kcal/mol) | kind |
|---|---|---|---|
| C=N[C@@](C)(O)[C@@](C)(N)[SiH3].O | 60 ± 1 | -23 ± 1 | loss of water |
| C.CN(O)C(=O)C(C)(N)[SiH3] | 80 ± 1 | -1 ± 1 | loss of methane |
| CC(=O)N(C)O.CC(N)[SiH3] | 89 ± 1 | +2 ± 1 |  |

---

# CC[C@@](C)(CCl)[C@@]1(C)P[C@@H]1C

| product | barrier (kcal/mol) | reaction energy (kcal/mol) | kind |
|---|---|---|---|
| C=C([C@@H](C)P)[C@@](C)(CC)CCl | 59 ± 1 | +4 ± 1 |  |
| CC[C@@]1(C)C[C@@]1(C)[C@@H](C)PCl | 67 ± 1 | -11 ± 1 |  |

---

# CN[S+]1[BH-]2CC(C)=C(Cl)C21C

| product | barrier (kcal/mol) | reaction energy (kcal/mol) | kind |
|---|---|---|---|
| C/N=[S+]/[BH-]1CC(C)C(Cl)=C1C | 31 ± 1 | +23 ± 1 |  |

---

# CCC(C)NCF

| product | barrier (kcal/mol) | reaction energy (kcal/mol) | kind |
|---|---|---|---|
| C=NC(C)CC.F | 42 ± 1 | +13 ± 1 | loss of hydrogen fluoride |
| C=CCC.NCF | 80 ± 1 | +19 ± 1 |  |
| C/C=C\C.NCF | 83 ± 1 | +18 ± 1 |  |
| C=N.CCC(C)F | 90 ± 1 | +20 ± 1 |  |
| C.CC/C=N\CF | 91 ± 2 | +21 ± 1 | loss of methane |
| C/C=N/CF.CC | 100 ± 1 | +18 ± 1 | loss of ethane |
| C/C=N\CF.CC | 102 ± 1 | +23 ± 1 | loss of ethane |
| C.C/C=C\NCF | 112 ± 1 | +18 ± 1 | loss of methane |

---

# CC(C)(N)OC(Cl)CCO

| product | barrier (kcal/mol) | reaction energy (kcal/mol) | kind |
|---|---|---|---|
| CC(C)(N)O/C=C/CO.Cl | 35 ± 1 | +23 ± 1 | loss of hydrogen chloride |
| C=CC(Cl)OC(C)(C)N.O | 74 ± 1 | +17 ± 1 | loss of water |
| C=C(C)OC(Cl)CCO.N | 79 ± 1 | +23 ± 1 | loss of ammonia |
| CC(C)(N)O.OC/C=C\Cl | 81 ± 1 | +23 ± 1 |  |
| C=O.CC(Cl)OC(C)(C)N | 99 ± 1 | +22 ± 1 | loss of formaldehyde |

---

# CN/C(=C/N)C1=C(Cl)N(C)O1

| product | barrier (kcal/mol) | reaction energy (kcal/mol) | kind |
|---|---|---|---|
| C/N=C(\Cl)C(=O)/C(=C\N)NC | 18 ± 1 | -66 ± 1 | ring opening |
| C/N=C(/Cl)C(=O)/C(=C\N)NC | 20 ± 2 | -61 ± 1 | ring opening |